[R]C=CN(C)C with phosphine (addition): computed barriers against R (gas phase, electronic energies; relative to separate molecules; closed-shell steps only; lowest routes found; machine-learned potential, ±0.6 kcal/mol)

R = dimethylphosphino: CN(C)/C=C/P(C)C.P → CN(C)CC(P)P(C)C

R,barrier relative to R = H / kcal/mol,reaction energy / kcal/mol
cyclobutyl,0.1,-19.6
ethyl,-1.7,-19.3
acetamido,-6.4,-20.4
fluoromethyl,0.8,-18.5
carboxy,1.6,-13.1
H,0.0,-20.0
methylsulfonyl,2.4,-16.8
methyl,-1.9,-20.1
dihydroxyboryl,2.0,-18.0
2-oxopropyl,3.1,-19.1
allyl,2.4,-19.9
dimethylphosphino,-1.2,-15.6
aminomethyl,-2.8,-20.2
(R = H: 53.8 kcal/mol)